Loss of methylamine, calculated reaction energy (gas phase, no zero-point energy; products apart; closed-shell steps only; from a machine-learned potential, ±0.6 kcal/mol)

(reaction energy; kcal/mol)
CNC(C)(N)NC(C)C → C/C(N)=N\C(C)C.CN: +6.0
C=C=C(C)C(C)N(C)NC → C=C=C(C)/C(C)=N\C.CN: -8.6
CSC(C)(O)CN → CN.CSC(C)=O: +8.5
CNS[C@H]1CS[C@H]1C → CC1SCC1=S.CN: +8.4
CC[C@](C)(S)[C@@H](N)OC → CCC(C)(S)C=O.CN: +9.3
CCC(NC)OCCF → C/C=C/OCCF.CN: +21.4